Calculated relative energies of isomers, eV (electronic energies, gas phase; best shapes found)

C[C@H]1C=C[Si@@H](O)C1  0.00
C[C@H]1C=C[SiH2][C@H]1O  2.14 ± 0.02
C/C=C/C[SiH2]C=O  2.55 ± 0.02
CC(C=O)CC=[SiH2]  3.34 ± 0.02

O=C(Br)Cc1ccc(C(F)(F)F)cc1  0.00
O/C(Br)=C/c1ccc(C(F)(F)F)cc1  0.77 ± 0.04
O=C(Br)/C=C1/C=CC(C(F)(F)F)=CC1  1.06 ± 0.04

O[C@@H]1C=N[C@H](F)O1  0.00
FC1N=COCO1  0.19 ± 0.02
F[C@H]1N[C@H]2O[C@H]2O1  0.71 ± 0.02

CO/C=C/C(C=O)C(C)=O  0.00
CO/C=C/C(C=O)CC=O  0.24 ± 0.02
CO/C=C/C(C=O)=C/CO  0.52 ± 0.02
CO/C=C/[C@H](C=O)[C@H]1CO1  1.23 ± 0.02

CCOCOS(=O)CC  0.00
CCOCOCS(C)=O  0.56 ± 0.03
[CH2-][S+](O)COCOCC  1.78 ± 0.03
CCOCO[CH-][S+](C)O  1.83 ± 0.03

CC(=O)N(C)COCO  0.00
COCOCNC(C)=O  0.14 ± 0.03
CO[C@H]1OCN[C@]1(C)O  0.28 ± 0.03
CC(=O)COCOCN  0.70 ± 0.03
COCOC/N=C(\C)O  0.72 ± 0.03
COCOCOC(C)=N  0.75 ± 0.03